Computed activation energies (electronic energies, gas phase; relative to separate molecules; closed-shell steps only; from a machine-learned potential)

# CO[C@H](C)C(=S)C[C@H](C)Br

| product | barrier (kcal/mol) | kind |
|---|---|---|
| C/C=C(/S)CC(C)Br.C=O | 46.1 ± 0.7 | loss of formaldehyde |
| Br.C=CCC(=S)C(C)OC | 55.2 ± 0.7 | loss of hydrogen bromide |
| Br.C/C=C\C(=S)C(C)OC | 56.1 ± 0.8 | loss of hydrogen bromide |
| C=C(S)C(C)OC.C=CBr | 56.9 ± 0.7 |  |
| CO/C(C)=C(/S)CC(C)Br | 59.0 ± 0.7 | [1,3] hydrogen shift |
| C=CC(=S)CC(C)Br.CO | 69.4 ± 0.7 | loss of methanol |
| COC(C)C(=S)CCCBr | 72.3 ± 0.7 |  |
| CO[C@H](C)C(=S)[C@H](C)CBr | 72.6 ± 2.1 |  |

# C=C(N)PCF.NN1C=C1O

| product | barrier (kcal/mol) | kind |
|---|---|---|
| N=C(C[C@H]1[C@H](O)N1N)PCF | 20.9 ± 0.8 | addition |

# CSC1=NCC(F)C(C#N)=C1

| product | barrier (kcal/mol) | kind |
|---|---|---|
| C=N/C(=C\C(C#N)=C\F)SC | 48.3 ± 0.8 | ring opening |
| CSC1=C[C@H](C#N)[C@H](F)C=N1 | 48.7 ± 0.8 | [1,5] hydrogen shift |
| CSC1=C[C@H](C#N)[C@@H](F)C=N1 | 51.8 ± 0.8 | [1,5] hydrogen shift |
| CSC1=CC(C#N)=C(F)CN1 | 53.7 ± 0.8 | [1,5] hydrogen shift |
| CSC1=[NH+][CH-]C(F)C(C#N)=C1 | 60.5 ± 0.8 | [1,2] hydrogen shift |

# C=C1CC=C(Cl)O1

| product | barrier (kcal/mol) | kind |
|---|---|---|
| C=C1CC1C(=O)Cl | 62.8 ± 0.5 | [1,3] shift of a group |

# C#CC(=O)CN(C)O

| product | barrier (kcal/mol) | kind |
|---|---|---|
| C#CC(=C)O.CN=O | 50.4 ± 0.6 |  |
| C#CC(=O)/C=N/C.O | 55.5 ± 0.6 | loss of water |
| C#CC(=C)O.C=NO | 55.8 ± 0.6 |  |
| C#CC(=O)CN=C.O | 63.0 ± 0.6 | loss of water |
| C#C/C(O)=C\N(C)O | 69.5 ± 0.6 | [1,3] hydrogen shift |
| CN1CC(O)=C=CO1 | 70.3 ± 0.6 |  |

# N[C@H](O)[C@@]1(Cl)CNSC1

| product | barrier (kcal/mol) | kind |
|---|---|---|
| O[C@H]1[NH2+][C@]12CNSC2.[Cl-] | 42.2 ± 0.6 | loss of chloride |
| N.O=CC1(Cl)CNSC1 | 42.6 ± 0.6 | loss of ammonia |
| Cl.NC(O)C1=CSNC1 | 60.0 ± 0.6 | loss of hydrogen chloride |
| N[C@H](O)[C@H]1CSN[C@H]1Cl | 61.2 ± 0.6 |  |
| N=CC1(Cl)CNSC1.O | 62.5 ± 0.6 | loss of water |
| ClC1CNSC1.NC=O | 74.0 ± 0.7 |  |

# C[C@H]1CNCC[C@@H]1N

| product | barrier (kcal/mol) | kind |
|---|---|---|
| C[C-]1C[NH2+]CCC1N | 76.1 ± 0.6 | hydrogen shift |
| C=C[C@H](N)[C@@H](C)CN | 77.6 ± 0.6 |  |
| CC1=CCCNC1.N | 80.7 ± 0.6 | loss of ammonia |
| CCCNCCC=N | 102.0 ± 0.6 |  |
| CCNCC(C)C=N | 104.8 ± 0.6 |  |
| C=NC[C@H](C)[C@H](C)N | 109.7 ± 0.6 |  |
| C=NCCC(N)CC | 113.7 ± 0.6 |  |

# CBC1=CCC(C)=C1O

| product | barrier (kcal/mol) | kind |
|---|---|---|
| CBC1=C(O)C(C)C=C1 | 30.1 ± 0.7 | [1,5] hydrogen shift |
| CBC1=CCC(C)C1=O | 67.7 ± 0.7 | [1,3] hydrogen shift |
| CB/C=C/CC(C)=C=O | 88.4 ± 0.6 |  |

# C#CPNOC.C=CC=C=NN

| product | barrier (kcal/mol) | kind |
|---|---|---|
| CONPC1=CCC=C/C1=N\N | 19.8 ± 0.8 | [4+2] cycloaddition |

# C=N/C=C(/C)CP1SCC1N

| product | barrier (kcal/mol) | kind |
|---|---|---|
| C=N/C=C(/C)CPSCC=N | 50.9 ± 0.8 |  |

# [BH3-][N+]#C/C=C\CC=C

| product | barrier (kcal/mol) | kind |
|---|---|---|
| BN=C1C=CCCC1 | 44.5 ± 0.6 |  |

# C=CC(F)(F)C#CC

| product | barrier (kcal/mol) | kind |
|---|---|---|
| C=C=C1C(C)C1(F)F | 55.6 ± 0.6 |  |
| C=CC(F)=C=C(C)F | 61.3 ± 0.6 | [1,3] shift of a group |
| C=C=C=C(F)C=C.F | 70.3 ± 0.6 | loss of hydrogen fluoride |
| C=CC1(F)C(C)=C1F | 73.2 ± 0.6 |  |
| C#C.CC=C=C(F)F | 75.2 ± 0.6 | loss of acetylene |
| CC1=CC(F)(F)C=C1 | 81.0 ± 0.6 |  |